Isomers, calculated energies in eV (electronic energies, gas phase; best shapes found; from a machine-learned potential, ±0.02 eV)

| isomer | energy |
|---|---|
| OCC/C(=C/c1cccs1)C1CC1 | 0.00 |
| c1csc(CC2(C3CC3)CCO2)c1 | 0.27 |
| OCCC1=C[C@@H]2C=C[C@H](S2)C12CC2 | 5.30 |

---

| isomer | energy |
|---|---|
| C=C/C=C(\C)CN | 0.00 |
| C=C(C)C(=C)CN | 0.01 |
| C=CCC(=C)CN | 0.22 |
| C=C(CN)C1CC1 | 0.47 |
| CC1(C2CC2)CN1 | 0.76 |
| N[C@@H]1C[C@@H]1C1CC1 | 0.78 |

---

| isomer | energy |
|---|---|
| [SiH3]C1=CCCC1CCl | 0.00 |
| C=C/C=C(/[SiH3])CCCl | 0.71 |
| [SiH3]/C(=C\CCl)C1CC1 | 1.17 |

---

| isomer | energy |
|---|---|
| C=CC(=C=C(N)Br)NCC | 0.00 |
| CCNC1=C(C(=N)Br)C1C | 0.21 |
| CCNC1=CC[NH2+]C(Br)=[C-]1 | 1.44 |

---

| isomer | energy |
|---|---|
| CC[C@@]1(C)S[C@](C)(N)[C@@H]1C | 0.00 |
| CC[C@@](C)(S)[C@@H](C)C(C)=N | 0.15 |
| CCC(C)(S)/C(C)=C(\C)N | 0.45 |

---

| isomer | energy |
|---|---|
| O=COC(Cl)=C=CF | 0.00 |
| FC(Cl)=C=C1OCO1 | 1.01 |
| FC1=C=C(Cl)OCO1 | 1.02 |
| FC1=C(Cl)C12OCO2 | 1.70 |
| FC#CC1(Cl)OCO1 | 1.71 |